Calculated reactions, lowest barriers found (electronic energies, gas phase; relative to the pair in contact; products in contact; machine-learned potential)

C=C(C)c1ccc(Cl)cc1.C[O-]

| product | barrier (kcal/mol) | reaction energy (kcal/mol) |
|---|---|---|
| C=C(C)c1[c-]cc(Cl)cc1.CO | 7.5 ± 0.8 | 6.5 ± 0.8 |
| C=C([CH2-])c1ccc(Cl)cc1.CO | 8.0 ± 0.8 | 3.8 ± 0.8 |

C/C=C\F.C[O-]

| product | barrier (kcal/mol) | reaction energy (kcal/mol) |
|---|---|---|
| C/C=[C-]\F.CO | 4.7 ± 0.4 | 4.1 ± 0.4 |
| CO.[CH2-]/C=C\F | 8.7 ± 0.4 | 5.0 ± 0.4 |
| C/C=C/OC.[F-] | 32.6 ± 0.4 | -25.0 ± 0.4 |

C/C=C\Br.C[O-]

| product | barrier (kcal/mol) | reaction energy (kcal/mol) |
|---|---|---|
| C/C=[C-]\Br.CO | 0.7 ± 0.4 | -3.4 ± 0.4 |
| C#CC.CO.[Br-] | 1.1 ± 0.4 | -29.8 ± 0.5 |
| CO.[CH2-]/C=C\Br | 6.5 ± 0.4 | -2.3 ± 0.4 |
| C/C=C/OC.[Br-] | 18.4 ± 0.6 | -55.3 ± 0.5 |

C=C(C)Cl.C[O-]

| product | barrier (kcal/mol) | reaction energy (kcal/mol) |
|---|---|---|
| C#CC.CO.[Cl-] | 4.5 ± 0.4 | -19.3 ± 0.4 |
| CO.[CH-]=C(C)Cl | 10.8 ± 0.4 | 8.4 ± 0.4 |
| C=C(C)OC.[Cl-] | 11.8 ± 0.4 | -48.3 ± 0.4 |
| COC[C-](C)Cl | 16.1 ± 0.4 | 12.3 ± 0.4 |

C#CC/C=C/C.C[O-]

| product | barrier (kcal/mol) | reaction energy (kcal/mol) |
|---|---|---|
| [CH-]=C(C/C=C/C)OC | 10.5 ± 0.3 | -1.2 ± 0.3 |

C/C=C/c1ccccc1.C[O-]

| product | barrier (kcal/mol) | reaction energy (kcal/mol) |
|---|---|---|
| C=C[CH-]c1ccccc1.CO | 2.0 ± 0.4 | -12.2 ± 0.5 |
| C/C=[C-]/c1ccccc1.CO | 5.0 ± 0.5 | 2.5 ± 0.5 |

C=C(C)Br.C[O-]

| product | barrier (kcal/mol) | reaction energy (kcal/mol) |
|---|---|---|
| C#CC.CO.[Br-] | 3.3 ± 0.4 | -28.3 ± 0.5 |
| C=C([CH2-])Br.CO | 7.6 ± 0.4 | -0.1 ± 0.4 |
| C=C(C)OC.[Br-] | 10.9 ± 0.4 | -56.3 ± 0.5 |
| COC[C-](C)Br | 14.0 ± 0.4 | 7.3 ± 0.4 |

C/C=C\C.C[O-]

| product | barrier (kcal/mol) | reaction energy (kcal/mol) |
|---|---|---|
| CO.[CH2-]/C=C\C | 5.2 ± 0.2 | 2.0 ± 0.3 |
| COC.[CH-]=CC | 96.0 ± 0.2 | 36.0 ± 0.3 |

C=C(C)c1ccc(OC)cc1.C[O-]

| product | barrier (kcal/mol) | reaction energy (kcal/mol) |
|---|---|---|
| C=C(C)c1c[c-]c(OC)cc1.CO | 10.3 ± 0.5 | 9.2 ± 0.5 |
| C=C(C)C1=C[CH-]C(OC)=CC1OC | 12.5 ± 0.5 | 6.0 ± 0.5 |
| C=[C-]c1ccc(OC)cc1.COC | 92.8 ± 0.5 | 33.7 ± 0.6 |

C=C(C)C(F)F.C=[O+]C

| product | barrier (kcal/mol) | reaction energy (kcal/mol) |
|---|---|---|
| C=C(C)[CH+]F.COCF | 10.8 ± 0.6 | 7.5 ± 0.6 |
| C=[O+]CC(C)(C)C(F)F | 16.0 ± 0.6 | -19.5 ± 0.6 |
| C/[O+]=C\CC(C)C(F)F | 16.0 ± 0.6 | -30.3 ± 0.6 |
| C=C(C)[CH+]F.C=O.CF | 31.1 ± 0.6 | 20.2 ± 0.6 |

C=C(C)CF.C=[O+]C

| product | barrier (kcal/mol) | reaction energy (kcal/mol) |
|---|---|---|
| C=C([CH2+])C.COCF | 11.6 ± 0.6 | 8.1 ± 0.6 |

C/C=C/CF.C=[O+]C

| product | barrier (kcal/mol) | reaction energy (kcal/mol) |
|---|---|---|
| C=CC(CF)C[OH+]C | 4.6 ± 0.6 | -17.9 ± 0.6 |
| COCF.[CH2+]/C=C/C | 4.6 ± 0.6 | 0.0 ± 0.6 |
| C[OH+]CC(C)/C=C/F | 8.8 ± 0.6 | -14.2 ± 0.6 |
| C=O.CF.[CH2+]/C=C/C | 25.6 ± 0.6 | 14.4 ± 0.6 |